Calculated reactions, lowest barriers found (gas phase, no zero-point energy; products apart; ±0.8 kcal/mol)

Reactant: O=C(O)c1cc(=O)[nH]c(=O)[nH]1
Product: O=C(O)c1cc(=O)[nH]c(O)n1
Reaction energy: 12.9 kcal/mol
Barrier: 48.4 kcal/mol

Reactant: O=C(O)c1cc(=O)[nH]c(=O)[nH]1
Product: O=C=O.O=c1cc[nH]c(=O)[nH]1
Reaction energy: -4.3 kcal/mol
Barrier: 77.3 kcal/mol

Reactant: O=C(O)c1cc(=O)[nH]c(=O)[nH]1
Product: O=C1C=C(C(=O)O)N=C([O-])[NH2+]1
Reaction energy: 49.1 kcal/mol
Barrier: 88.4 kcal/mol

Reactant: O=C(O)c1cc(=O)[nH]c(=O)[nH]1
Product: N/C(=C\C(=O)N=C=O)C(=O)O
Reaction energy: 22.3 kcal/mol
Barrier: 89.9 kcal/mol